Computed reactions and barriers (electronic energies, gas phase; relative to separate molecules; products apart, ions in contact; closed-shell steps only; from a machine-learned potential, ±0.6 kcal/mol)

C=C(CCl)/C(C)=[N:1]/[CH2:2][OH:3]>>C=C(CCl)C(C)=[NH:1].[CH2:2]=[O:3]
broken N1–C2, O3–H4; formed N1–H4
ΔE 18.3 kcal/mol; Ea = 44.8 kcal/mol

C/C(C(CCl)=[CH2:1])=[N:2]\CO>>CC1=C(CCl)[CH2:1][N:2]1CO
formed C1–N2
ΔE 14.4 kcal/mol; Ea = 47.0 kcal/mol

C=C(CCl)/C(=N/[CH2:2][OH:3])[CH3:1]>>C=C(CCl)C(N=[CH2:2])=[CH2:1].[OH2:3]
broken C1–H4, C2–O3; formed O3–H4
ΔE 17.0 kcal/mol; Ea = 56.4 kcal/mol

* * *

CC[CH2:1][Br:2].N[NH2:3]>>CC[CH2:1][NH2+:3]N.[Br-:2]
broken C1–Br2; formed C1–N3
ΔE -15.3 kcal/mol; Ea = 47.1 kcal/mol